Lowest calculated barriers found (gas phase, no zero-point energy; products apart; from a machine-learned potential)

product, barrier, reaction energy (kJ/mol)

From CC1=NC(=O)NC1P
CC(N=C=O)C(=N)P	186 ± 2	65 ± 2
C[C@@]1(N=C=O)P[C@@H]1N	214 ± 2	79 ± 2
CC1=NC(O)=NC1P	225 ± 2	38 ± 2  ([1,3] hydrogen shift)
C[C@@]12NC(=O)N[C@@H]1P2	285 ± 2	2 ± 2
CC(=N)C(P)N=C=O	385 ± 2	62 ± 2
CC#N.O=C=NCP	481 ± 3	91 ± 2

* * *

From C#COC(=O)C(O)S
C#COC(=O)C=S.O	164 ± 2	69 ± 2  (loss of water)
O=C1O[C]CSC1O	180 ± 9	49 ± 2
C=C=O.O=C=C(O)S	212 ± 2	20 ± 2  (loss of ketene)
C#COC(=O)C=O.S	226 ± 2	74 ± 2  (loss of hydrogen sulfide)
C#CO[C@@]1(O)O[C@@H]1S	232 ± 2	115 ± 2
C=C1OC(=O)C(O)S1	239 ± 9	-183 ± 2